Easiest reactions found, calculated (electronic energies, gas phase; products apart; machine-learned potential)

# C=C1CNC(C=N)O1
  CC(=O)C/N=C/C=N   barrier 204 ± 2 kJ/mol, ΔE -21 ± 2 kJ/mol
  C=C(O)C/N=C\C=N   barrier 205 ± 3 kJ/mol, ΔE 32 ± 2 kJ/mol
  C=C(O)C/N=C/C=N   barrier 221 ± 9 kJ/mol, ΔE 20 ± 2 kJ/mol
  CC(=O)C/N=C\C=N   barrier 224 ± 2 kJ/mol, ΔE -6 ± 2 kJ/mol
  O=C1CN[C@@H]2N[C@@H]2C1   barrier 235 ± 2 kJ/mol, ΔE -9 ± 2 kJ/mol
  C=C(O)CNC=C=N   barrier 288 ± 2 kJ/mol, ΔE 87 ± 2 kJ/mol
  C[C@@]12CN[C@@H](C=N1)O2   barrier 293 ± 2 kJ/mol, ΔE -37 ± 2 kJ/mol
  CC1=[O+][C-](C=N)NC1   barrier 322 ± 2 kJ/mol, ΔE 149 ± 9 kJ/mol  ([1,4] hydrogen shift)
  N[C@@H]1CC2=CN[C@H]1O2   barrier 352 ± 3 kJ/mol, ΔE 175 ± 2 kJ/mol


# NN1CS1
  N=NCS   barrier 92 ± 8 kJ/mol, ΔE -56 ± 1 kJ/mol
  N/N=C/S   barrier 129 ± 1 kJ/mol, ΔE -81 ± 1 kJ/mol
  NNC=S   barrier 164 ± 1 kJ/mol, ΔE -118 ± 1 kJ/mol
  N=NC=S.[H][H]   barrier 238 ± 3 kJ/mol, ΔE 92 ± 1 kJ/mol  (loss of hydrogen)
  [NH3+]N1[CH-]S1   barrier 260 ± 1 kJ/mol, ΔE 249 ± 1 kJ/mol  ([1,3] hydrogen shift)


# CN1OPCOC1=O
  CN1C(=O)OC[PH]1=O   barrier 133 ± 9 kJ/mol, ΔE -299 ± 2 kJ/mol  ([1,2] shift of a group)
  C[NH+]1O[P-]COC1=O   barrier 197 ± 2 kJ/mol, ΔE 185 ± 2 kJ/mol  (hydrogen shift)
  C=NC(=O)OCPO   barrier 245 ± 2 kJ/mol, ΔE -111 ± 2 kJ/mol
  C=PON(C)C(=O)O   barrier 272 ± 3 kJ/mol, ΔE -17 ± 2 kJ/mol


# CC1=CCCCC1(S)Cl
  CC1=CCCC=C1S.Cl   barrier 141 ± 3 kJ/mol, ΔE 65 ± 3 kJ/mol  (loss of hydrogen chloride)
  CC1=CCCC[C-]1[SH+]Cl   barrier 144 ± 3 kJ/mol, ΔE 105 ± 3 kJ/mol  ([1,2] shift of a group)
  CC1=C(S)CCC=C1.Cl   barrier 147 ± 3 kJ/mol, ΔE 57 ± 3 kJ/mol  (loss of hydrogen chloride)
  CC1=C(Cl)CCC=C1.S   barrier 213 ± 3 kJ/mol, ΔE 71 ± 3 kJ/mol  (loss of hydrogen sulfide)
  C[C@@]12CCCC[C@]1(Cl)S2   barrier 221 ± 3 kJ/mol, ΔE -5 ± 3 kJ/mol
  CCC/C=C(/C)C(=S)Cl   barrier 345 ± 3 kJ/mol, ΔE 73 ± 3 kJ/mol